[1,3] hydrogen shift, calculated (gas phase, electronic energies; closed-shell steps only; machine-learned potential, ±0.6 kcal/mol)

barrier, reaction energy in kcal/mol
C[C@@H](CCCl)N(O)[C@H](C)S → CC([S-])[NH+](O)C(C)CCCl: 29, 13
O=S([O-])CBr → [O-]/S(O)=C/Br: 42, 33
CCS(=O)[O-] → C/C=S(\[O-])O: 47, 41
O=S([O-])CO → [O-]/S(O)=C\O: 48, 42
COC(=O)CC([SiH3])=S → COC(=O)/C=C(\[SiH3])S: 51, -6
O=S([O-])CCCO → [O-]/S(O)=C\CCO: 52, 35
NCC(=S)S → NC=C(S)S: 54, 2
CC(=O)CC(=S)OC(F)(F)F → CC(=O)/C=C(\S)OC(F)(F)F: 56, 3
COC(=O)C(=S)CC(C)=O → COC(=O)/C(S)=C\C(C)=O: 56, 1
FC(F)(F)OCC(=S)CCl → FC(F)(F)OC/C(S)=C\Cl: 57, 1
S=C(CCl)CBr → S/C(=C/Br)CCl: 58, 3
CC(=O)CCC(=S)c1ccccc1 → CC(=O)C/C=C(/S)c1ccccc1: 59, 5
CO/C(N)=C\C(=N)CBr → CO/C(N)=C\C(N)=C/Br: 60, 4
CC(C)C(=O)CN(C)C#CBr → CC(C)/C(O)=C\N(C)C#CBr: 66, 11
CC(Cl)C1=NCCO1 → C/C(Cl)=C1\NCCO1: 74, 14